Lowest calculated barriers found (gas phase, electronic energies; reactants and products apart; closed-shell steps only; machine-learned potential)

reactant: NC1=N[C-](S)O[S+]1Cl
product: N/C(=N/C(O)=S)SCl
barrier: 36.0 ± 0.6 kcal/mol
reaction energy: +14.2 ± 0.6 kcal/mol

reactant: NC1=N[C-](S)O[S+]1Cl
product: NC1(Cl)N=C(S)OS1
barrier: 46.2 ± 0.6 kcal/mol
reaction energy: +30.5 ± 0.6 kcal/mol

reactant: NC1=N[C-](S)O[S+]1Cl
product: N=C(NC(=O)S)SCl
barrier: 46.2 ± 0.6 kcal/mol
reaction energy: +5.9 ± 0.6 kcal/mol

reactant: NC(=S)C=O.O=C1NC(O)S1
product: NC(=S)[C@@H](O)OC1=N[C@@H](O)S1
barrier: 24.5 ± 0.8 kcal/mol
reaction energy: +4.4 ± 0.8 kcal/mol

reactant: NC(=S)C=O.O=C1NC(O)S1
product: N[C@@](S)(C=O)OC1=N[C@@H](O)S1
barrier: 32.0 ± 0.8 kcal/mol
reaction energy: +25.6 ± 0.8 kcal/mol

reactant: NC(=S)C=O.O=C1NC(O)S1
product: N[C@@](S)(C=O)N1C(=O)S[C@@H]1O
barrier: 36.5 ± 0.8 kcal/mol
reaction energy: +0.3 ± 0.8 kcal/mol

reactant: C/C=C1/CCC[Si]1(C)NC
product: C/C=C1/CCC[SiH]1C.C=N
barrier: 84.2 ± 0.7 kcal/mol
reaction energy: +43.0 ± 0.7 kcal/mol

reactant: C/C=C1/CCC[Si]1(C)NC
product: C[C@@H]1CN[Si@@]2(C)CCC[C@H]12
barrier: 97.6 ± 0.7 kcal/mol
reaction energy: +6.5 ± 0.7 kcal/mol

reactant: FC1NC1=S
product: N=C1SC1F
barrier: 28.4 ± 2.0 kcal/mol
reaction energy: -10.4 ± 0.3 kcal/mol

reactant: FC1NC1=S
product: N=CC(F)=S
barrier: 46.6 ± 0.5 kcal/mol
reaction energy: -21.6 ± 0.4 kcal/mol

reactant: FC1NC1=S
product: FCN=C=S
barrier: 52.3 ± 0.4 kcal/mol
reaction energy: -33.5 ± 0.3 kcal/mol

reactant: FC1NC1=S
product: FC1N=C1S
barrier: 54.6 ± 0.3 kcal/mol
reaction energy: -1.0 ± 0.3 kcal/mol

reactant: FC1NC1=S
product: F.S=C1C=N1
barrier: 59.4 ± 0.4 kcal/mol
reaction energy: +16.1 ± 0.3 kcal/mol

reactant: FC1NC1=S
product: N=C(F)C=S
barrier: 61.1 ± 0.4 kcal/mol
reaction energy: -23.7 ± 0.3 kcal/mol